Isomers, calculated energies in kcal/mol (gas phase, electronic energies; best shapes found)

CN(C)COC(=O)F < CN(CO)CC(=O)F < CN1COC(O)(F)C1
0.0, 4.8 ± 0.6, 5.5 ± 0.6

C[C@H]1SCCC(=O)[C@@H]1C < C[C@H]1SCC=C(O)[C@@H]1C < C=CC(=O)[C@H](C)[C@@H](C)S < C=C[C@]1(O)S[C@H](C)[C@H]1C < C=C[C@@H](O)[C@H](C)C(C)=S
0.0, 10.4 ± 0.6, 20.0 ± 0.6, 26.4 ± 0.6, 31.6 ± 0.6

CN(C)[C@@H]1C[C@H](Cl)C1 < CN(C)[C@H]1CC[C@H]1Cl < C[NH+](C)[CH-]C/C=C/Cl
0.0, 2.4 ± 0.6, 58.1 ± 0.6

C=C1COC(=O)N=C=N1 < O=C=NC1=NC1CC=O < N#CNC(=O)OC1C=C1 < O=C1N=C=N[C@H]2C[C@H]2O1 < O=C(O)N=C=NC1C=C1
0.0, 1.3 ± 0.6, 10.7 ± 0.6, 12.6 ± 0.6, 14.7 ± 0.6

CC/C(=C/Oc1ccccc1)NC(C)=O < CC(=O)N[C@H]1CC[C@@H]1Oc1ccccc1 < C=CC(COc1ccccc1)NC(C)=O < CC(=O)N1[C@H]2CC[C@@H]2O[C@@H]2C=CC=C[C@H]21
0.0, 5.1 ± 1.1, 5.2 ± 1.1, 42.2 ± 1.1

C=CC(CCC)=C(C)C < C=C(C)C1(CCC)CC1 < CCC[C@]12C[C@H]1C2(C)C
0.0, 8.9 ± 0.4, 24.0 ± 0.4

CN1C=CC(C)(O)C1 < CC/C(O)=C\C=N\C < CC(=O)/C=C\N(C)C < C[N+]1=CCC(C)([O-])C1
0.0, 3.5 ± 0.6, 3.7 ± 0.6, 37.8 ± 0.6

CC(=S)N=C=CO < C/C(S)=N/C#CO < CC(=[SH+])N=C=C[O-]
0.0, 8.3 ± 0.5, 9.1 ± 0.5

FC1CCCC1 < C=C(CC)CF < C=CCCCF < FCC1CCC1
0.0, 17.5 ± 0.4, 18.8 ± 0.4, 22.6 ± 0.4

CC(Br)/C(C=N)=C/CN < CC(Br)C1=CCNNC1 < C=C(CCN=N)C(C)Br < C=NNCC(=C)C(C)Br < CC(Br)C1=CCN[NH2+][CH-]1
0.0, 11.1 ± 0.6, 21.8 ± 0.6, 23.8 ± 0.6, 57.3 ± 0.6